Computed reactions, easiest found (gas phase, electronic energies; products apart; closed-shell steps only; from a machine-learned potential, ±0.5 kcal/mol)

**C[SiH2]CC#N**

| product | reaction energy (kcal/mol) | barrier (kcal/mol) | kind |
|---|---|---|---|
| C=C=N[SiH2]C | 12 | 56 | [1,3] shift of a group |
| C/[SiH]=C/C#N.[H][H] | 51 | 82 | loss of hydrogen |
| C[SiH2]C=C=N | 22 | 88 |  |
| C=[SiH]CC#N.[H][H] | 60 | 95 | loss of hydrogen |